Computed reactions and their energies (gas phase, electronic energies; products apart; machine-learned potential, ±3 kJ/mol)

reaction, reaction energy (kJ/mol)
COS(=O)(=O)OCC1CCC1>>C=C1CCC1.COS(=O)(=O)O  +70
COS(=O)(=O)OCC1CCC1>>C=C(CC)COS(=O)(=O)OC  -25